Isomers, calculated energies in kcal/mol (electronic energies, gas phase; best shapes found; machine-learned potential, ±0.6 kcal/mol)

C/C=C(/CN)CC=O < C=C(/C=C/OC)CN < COC1C=C(CN)C1 < CO[C@@H]1C[C@@]2(CN2)C1
0.0, 16.6, 28.6, 35.5

[S-]CC(Cl)c1ccco1 < SC[C-](Cl)c1ccco1 < Cl[C@H]1CS[C@H]2[CH-]C=C1O2
0.0, 36.4, 48.6